Easiest reactions found, calculated (electronic energies, gas phase; products apart)

# CCOC(CBr)=C(C)C
- C=C.CC(C)C(=O)CBr: barrier 43.7 ± 0.6 kcal/mol, reaction energy 7.8 ± 0.6 kcal/mol
- CC(C)=C=CBr.CCO: barrier 73.5 ± 0.6 kcal/mol, reaction energy 30.8 ± 0.6 kcal/mol
- CCC(C)(C)C(=O)CBr: barrier 76.4 ± 2.1 kcal/mol, reaction energy -17.6 ± 0.6 kcal/mol